Calculated reaction energies (electronic energies, gas phase; products apart; closed-shell steps only; machine-learned potential, ±0.6 kcal/mol)

C=CC(CCl)SCN

| product | reaction energy (kcal/mol) |
|---|---|
| C/C=C/CCl.NC=S | 2.6 |
| C=CC(S)CCl.C=N | 22.6 |
| C[C@H]1NCS[C@@H]1CCl | -18.1 |
| ClCC1CCNCS1 | -17.1 |
| C=CC(=C)SCN.Cl | 15.8 |

C=CC(S/C=C\C(F)F)S(C)(=O)=O

| product | reaction energy (kcal/mol) |
|---|---|
| C=CC=S(C)(=O)OC(C=S)C(F)F | 48.8 |
| C=CC(=S)S(C)(=O)=O.C=CC(F)F | 19.3 |
| C=CC1SCC(C(F)F)OS1(=C)=O | 32.5 |

C/C(Br)=N/OCCl

| product | reaction energy (kcal/mol) |
|---|---|
| Br.C=C=NOCCl | 38.3 |
| C=C(Br)NOCCl | 16.1 |

CC#C/C(OC)=C(/C)N

| product | reaction energy (kcal/mol) |
|---|---|
| CC=C=C(OC)C(C)=N | -0.6 |
| C=O.CC=C=C=C(C)N | 21.7 |
| C=C=C=C=C(C)N.CO | 38.0 |